Calculated relative energies of isomers, kJ/mol (electronic energies, gas phase; best shapes found; ±2 kJ/mol)

| isomer | energy |
|---|---|
| C=C1COC(S)=N1 | 0 |
| C1=NC2(CO1)CS2 | 14 |
| C=C(C=O)/N=C\S | 50 |
| C=C1COC2SN12 | 120 |
| O=CSN=C1CC1 | 139 |
| C=C1COC=S=N1 | 158 |